[1,4] hydrogen shift: 6 computed examples (gas phase, electronic energies; closed-shell steps only)

barrier, reaction energy in eV
C/[NH+]=C(\C)[B-](C)=O>>C=C(NC)B(C)O  1.06 ± 0.02  -0.65 ± 0.02
C=C/C(=C/N)OC>>C=C[C-](CN)[O+]=C  3.74 ± 0.09  1.98 ± 0.02
CS/C(=C/C[SiH3])C(C)(O)O>>C/[S+]=C(/CC[SiH3])C(C)([O-])O  2.38 ± 0.03  2.03 ± 0.03
CO/C(=C/NN)C(C)[SiH3]>>CO[C@@H](/C=[NH+]/[NH-])[C@H](C)[SiH3]  3.12 ± 0.03  0.58 ± 0.03
C=NC1N=CCC1=O>>C=[NH+]C1N=CC=C1[O-]  1.88 ± 0.02  0.93 ± 0.02
CC(=C=NS)C(Cl)=C(C)C>>CC(C)=C(Cl)C(C)C#[N+][S-]  1.97 ± 0.03  -0.30 ± 0.03